Addition, calculated barrier (gas phase, no zero-point energy; relative to separate molecules; closed-shell steps only)

(barrier; kcal/mol)
- C=CCC=O.Cl → CC(Cl)CC=O: 34.8 ± 0.4
- CN(C)/C=C/N.O=C(F)OCF → CN(C)[C@@H](C=N)[C@](O)(F)OCF: 36.5 ± 0.9
- COC(=O)CC=O.S → COC(O)(S)CC=O: 37.5 ± 0.6
- CC(=O)O.O=CCCO → C=C(O)OC(O)CCO: 40.2 ± 0.4
- C=C1CC(=S)O1.C=CCBr → S=C1CC(CC/C=C/Br)O1: 40.7 ± 0.7
- C=COC.CC=O → C=COCCOC: 49.6 ± 0.3
- C=CO.CC(=O)C1CCC1 → C=C(OCCO)C1CCC1: 50.5 ± 0.4
- C=CC(=C)C.CN(C)CC=O → C=C=C(C)COCCN(C)C: 57.5 ± 0.8
- C#CCCC=O.c1ccoc1 → C#C[C@@H](CC=O)[C@H]1C=CCO1: 64.6 ± 0.5
- COCC(C)=O.c1ccncc1 → COCC(=O)CC1C=CCC=N1: 72.2 ± 0.9